Calculated reactions, lowest barriers found (gas phase, no zero-point energy; products in contact)

Start: C=C(CC[O-])c1ccc(C#N)cc1

| product | barrier (kcal/mol) | reaction energy (kcal/mol) | kind |
|---|---|---|---|
| C=C(CCO)c1[c-]cc(C#N)cc1 | 7.6 ± 0.9 | 6.5 ± 0.9 | hydrogen shift |
| [CH2-]/C(=C/CO)c1ccc(C#N)cc1 | 29.3 ± 0.9 | 4.1 ± 0.9 | [1,3] hydrogen shift |
| [CH2-]/C(=C\CO)c1ccc(C#N)cc1 | 31.0 ± 0.9 | 1.5 ± 0.9 | [1,3] hydrogen shift |
| C=C(C[CH-]O)c1ccc(C#N)cc1 | 57.3 ± 0.9 | 29.2 ± 2.2 | [1,2] hydrogen shift |
| C=C=C.C=O.N#Cc1cc[c-]cc1 | 75.7 ± 0.9 | 68.3 ± 0.9 |  |

Start: C=C(CC[O-])N(C)C

| product | barrier (kcal/mol) | reaction energy (kcal/mol) | kind |
|---|---|---|---|
| C=C([CH-]CO)N(C)C | 33.7 ± 0.6 | 7.2 ± 0.6 | [1,3] hydrogen shift |
| C=C.C=C([O-])N(C)C | 47.1 ± 0.6 | -6.7 ± 0.6 | loss of ethylene |
| C=C(CCO)[N-]CC | 53.2 ± 0.7 | -25.8 ± 0.6 |  |
| C=C(C[CH-]O)N(C)C | 57.8 ± 0.6 | 34.7 ± 0.6 | [1,2] hydrogen shift |
| C=C(CCOC)[N-]C | 63.2 ± 0.6 | -2.5 ± 0.6 | [1,5] shift of a group |

Start: C=CCC([O-])c1ccncc1

| product | barrier (kcal/mol) | reaction energy (kcal/mol) | kind |
|---|---|---|---|
| C=[C-]CC(O)c1ccncc1 | 25.3 ± 0.8 | 24.1 ± 0.8 | [1,4] hydrogen shift |
| c1cc(C2C[CH-]CO2)ccn1 | 25.7 ± 0.8 | 24.7 ± 0.8 | ring closure (ring of 5) |
| C=CCOC=C1C=C[N-]C=C1 | 31.3 ± 0.8 | 20.3 ± 0.8 | [2,3] sigmatropic shift |
| C=C[O-].C=Cc1ccncc1 | 49.5 ± 0.8 | 2.3 ± 0.8 |  |
| C=CCC(O)=C1C=C[N-]C=C1 | 51.1 ± 0.8 | 8.4 ± 0.8 | [1,2] hydrogen shift |
| [O-][C@H]1C[C@H]2C[C@H]3C=C1[C@@H]2C=N3 | 54.4 ± 0.8 | 28.9 ± 0.8 |  |
| [CH-]=CCC(O)c1ccncc1 | 54.8 ± 0.8 | 31.9 ± 0.8 | [1,5] hydrogen shift |

Start: C=CCC([O-])c1ccc(Cl)cc1

| product | barrier (kcal/mol) | reaction energy (kcal/mol) | kind |
|---|---|---|---|
| C=CCC(O)c1[c-]cc(Cl)cc1 | 18.8 ± 0.8 | 14.1 ± 0.8 | [1,4] hydrogen shift |
| Clc1ccc(C2C[CH-]CO2)cc1 | 26.0 ± 0.9 | 25.1 ± 0.9 | ring closure (ring of 5) |
| C=[C-]CC(O)c1ccc(Cl)cc1 | 26.2 ± 0.8 | 24.1 ± 0.8 | [1,4] hydrogen shift |
| C=C[O-].C=Cc1ccc(Cl)cc1 | 50.2 ± 0.9 | 1.7 ± 0.8 |  |
| C=C=C.O[CH-]c1ccc(Cl)cc1 | 53.0 ± 0.8 | 47.9 ± 0.9 |  |
| C=CC[C-](O)c1ccc(Cl)cc1 | 53.1 ± 0.9 | 14.4 ± 0.8 | [1,2] hydrogen shift |
| C=CCC1OC2(Cl)C=C[C-]1C=C2 | 83.2 ± 0.8 | 66.4 ± 0.9 | ring closure (ring of 6) |

Start: C=C(C=O)CC[O-]

| product | barrier (kcal/mol) | reaction energy (kcal/mol) | kind |
|---|---|---|---|
| [O-]/C=C1\CCOC1 | 4.1 ± 0.3 | -13.0 ± 0.3 | ring closure (ring of 5) |
| [CH-]=C(C=O)CCO | 8.7 ± 0.3 | 4.7 ± 0.3 | [1,5] hydrogen shift |
| C=C(C=O)[CH-]CO | 29.9 ± 0.3 | -0.1 ± 0.3 | [1,3] hydrogen shift |
| C1CO1.C=C=C[O-] | 60.9 ± 0.3 | 41.7 ± 0.3 |  |

Start: C=CCC([O-])c1ccc(N)cc1

| product | barrier (kcal/mol) | reaction energy (kcal/mol) | kind |
|---|---|---|---|
| C=CCC(O)c1[c-]cc(N)cc1 | 20.0 ± 0.8 | 16.4 ± 0.8 | [1,4] hydrogen shift |
| Nc1ccc(C2C[CH-]CO2)cc1 | 26.3 ± 0.8 | 24.4 ± 0.8 | ring closure (ring of 5) |
| C=CC[C-](O)c1ccc(N)cc1 | 52.9 ± 0.9 | 19.9 ± 0.8 | [1,2] hydrogen shift |

Start: C=C(CC([O-])CCl)C(N)=O

| product | barrier (kcal/mol) | reaction energy (kcal/mol) | kind |
|---|---|---|---|
| C=C(CC(O)CCl)C(=N)[O-] | 8.9 ± 0.7 | -2.0 ± 0.7 | [1,6] hydrogen shift |
| N/C([O-])=C1/COC(CCl)C1 | 26.1 ± 0.7 | 16.4 ± 0.7 | ring closure (ring of 5) |
| C=C(CC(O)[CH-]Cl)C(N)=O | 53.3 ± 0.7 | 33.5 ± 0.7 | [1,3] hydrogen shift |

Start: C=C(CCl)CC[O-]

| product | barrier (kcal/mol) | reaction energy (kcal/mol) | kind |
|---|---|---|---|
| C=C1CCOC1.[Cl-] | 6.1 ± 0.5 | -36.4 ± 0.5 | loss of chloride |
| C=C([CH-]Cl)CCO | 6.4 ± 0.5 | 1.3 ± 0.5 | [1,5] hydrogen shift |
| [CH-]=C(CCl)CCO | 17.8 ± 0.5 | 15.2 ± 0.5 | [1,5] hydrogen shift |
| C=C([CH-]CO)CCl | 33.8 ± 0.5 | 6.6 ± 0.5 | [1,3] hydrogen shift |

Start: C=CCC([O-])CC=C

| product | barrier (kcal/mol) | reaction energy (kcal/mol) | kind |
|---|---|---|---|
| [CH-]=CCC(O)CC=C | 21.6 ± 0.3 | 21.1 ± 0.3 | [1,5] hydrogen shift |
| C=[C-]CC(O)CC=C | 23.8 ± 0.3 | 21.3 ± 0.3 | [1,4] hydrogen shift |
| C=CCC1C[CH-]CO1 | 25.4 ± 0.3 | 23.9 ± 0.3 | ring closure (ring of 5) |
| C=C[CH-]C(O)CC=C | 34.5 ± 0.3 | 9.4 ± 0.3 | [1,3] hydrogen shift |
| C=CC[C-](O)CC=C | 59.0 ± 0.3 | 34.0 ± 0.3 | [1,2] hydrogen shift |

Start: C=CCC([O-])C(N)=O

| product | barrier (kcal/mol) | reaction energy (kcal/mol) | kind |
|---|---|---|---|
| C=CCC(O)C(=N)[O-] | 2.1 ± 0.6 | -8.9 ± 0.6 | [1,4] hydrogen shift |
| C=C[CH-]C(O)C(N)=O | 35.7 ± 0.6 | 15.8 ± 0.6 | [1,3] hydrogen shift |

Start: C=CC(=C)CC[O-]

| product | barrier (kcal/mol) | reaction energy (kcal/mol) | kind |
|---|---|---|---|
| C=[C-]C(=C)CCO | 12.2 ± 0.3 | 9.9 ± 0.3 | [1,5] hydrogen shift |
| C=C1[CH-]COCC1 | 13.0 ± 0.3 | 4.8 ± 0.3 | ring closure (ring of 6) |
| [CH-]=C(C=C)CCO | 13.7 ± 0.3 | 11.8 ± 0.3 | [1,5] hydrogen shift |
| [CH2-]/C=C1/CCOC1 | 16.3 ± 0.3 | 5.6 ± 0.3 | ring closure (ring of 5) |
| [CH2-]/C=C1\CCOC1 | 17.6 ± 0.3 | 6.0 ± 0.3 | ring closure (ring of 5) |
| C=CC(=C)[CH-]CO | 31.3 ± 0.3 | 3.9 ± 0.3 | [1,3] hydrogen shift |

Start: C=C(CC([O-])C(F)(F)F)C(=O)OC

| product | barrier (kcal/mol) | reaction energy (kcal/mol) | kind |
|---|---|---|---|
| C=C1C[C@H](C(F)(F)F)O[C@]1([O-])OC | 3.0 ± 0.9 | 1.9 ± 0.9 | ring closure (ring of 5) |
| CO/C([O-])=C1/COC(C(F)(F)F)C1 | 14.0 ± 0.9 | -1.5 ± 0.9 | ring closure (ring of 5) |
| C=C([CH-]C(O)C(F)(F)F)C(=O)OC | 36.0 ± 0.9 | 9.7 ± 0.9 | [1,3] hydrogen shift |
| C=C(C[C-](O)C(F)(F)F)C(=O)OC | 57.2 ± 0.9 | 25.8 ± 0.9 | [1,2] hydrogen shift |